Calculated reactions, lowest barriers found (gas phase, electronic energies; reactants and products apart; closed-shell steps only)

CC(=O)C(C)(O)C=S

| product | reaction energy (kcal/mol) | barrier (kcal/mol) |
|---|---|---|
| C/C(O)=C/S.C=C=O | 23.3 ± 0.6 | 43.5 ± 0.6 |
| C/C(O)=C\S.C=C=O | 27.7 ± 0.6 | 50.2 ± 0.6 |
| CC(O)=C=S.CC=O | 37.5 ± 0.6 | 59.6 ± 0.6 |
| C=C1O[C@@H](S)[C@]1(C)O | 22.3 ± 0.6 | 60.9 ± 0.6 |
| C=C1OSCC1(C)O | 16.4 ± 0.6 | 67.2 ± 2.1 |
| C=C(O)C(C)(O)C=S | 10.8 ± 0.6 | 71.1 ± 0.6 |
| C=C(C=S)C(C)=O.O | 14.9 ± 0.6 | 75.4 ± 0.6 |
| C[C@@]1(O)C(=O)C[C@H]1S | 7.9 ± 0.6 | 79.5 ± 0.6 |
| CC(=O)C=S.CC=O | 20.2 ± 0.6 | 96.7 ± 0.6 |
| C.CC(=O)C(=O)C=S | 20.4 ± 0.6 | 97.8 ± 0.6 |

NCP(CS)CNN

| product | reaction energy (kcal/mol) | barrier (kcal/mol) |
|---|---|---|
| N.N=CP(CN)CS | -12.2 ± 0.6 | 61.6 ± 0.6 |
| C=P(S)(CN)CNN | 11.8 ± 0.6 | 64.7 ± 2.1 |

[C-]#[N+]N/C=C(\C)[SiH3]

| product | reaction energy (kcal/mol) | barrier (kcal/mol) |
|---|---|---|
| C#N.C=C([SiH3])C=N | -27.6 ± 0.5 | 33.9 ± 0.5 |
| C#N.CC(=[SiH2])C=N | -11.1 ± 0.5 | 49.9 ± 0.5 |

C1[NH+]=C2C3=NN[B-]132

| product | reaction energy (kcal/mol) | barrier (kcal/mol) |
|---|---|---|
| N#CC1=[NH+]C[B-]1=N | -66.2 ± 0.5 | 5.2 ± 0.5 |
| C=[B-]1N[N+]#CC1=N | -19.4 ± 2.1 | 28.9 ± 0.5 |

CC1=CC(C)(F)OC1=O

| product | reaction energy (kcal/mol) | barrier (kcal/mol) |
|---|---|---|
| CC(=O)C(F)C(C)=C=O | 32.4 ± 0.6 | 52.3 ± 0.7 |
| C=C1C=C(C)C(=O)O1.F | 14.8 ± 0.6 | 59.2 ± 0.6 |
| C/C(F)=C/C1(C)OC1=O | 41.9 ± 0.6 | 68.9 ± 0.7 |
| C=C(F)/C=C(/C)C(=O)O | 20.9 ± 0.6 | 73.1 ± 0.6 |

CC[C@@H](C=O)[C@@H](C)N

| product | reaction energy (kcal/mol) | barrier (kcal/mol) |
|---|---|---|
| CC/C=C/O.CC=N | 26.2 ± 0.6 | 43.1 ± 0.6 |
| CC[C@@H]1[C@@H](C)N[C@@H]1O | 9.6 ± 0.6 | 50.8 ± 0.6 |
| C=O.CC/C=C(\C)N | 25.6 ± 0.6 | 56.0 ± 0.6 |
| C=CC(C=O)CC.N | 16.5 ± 0.6 | 73.3 ± 0.6 |
| CCCC(C)N.[C-]#[O+] | -0.3 ± 0.6 | 80.6 ± 0.6 |

C[C@@H](SN(C)O)[C@]1(N)CO1

| product | reaction energy (kcal/mol) | barrier (kcal/mol) |
|---|---|---|
| CC(SN(C)O)C(=N)CO | -12.9 ± 0.7 | 30.8 ± 0.7 |
| C=NS[C@H](C)[C@]1(N)CO1.O | -25.3 ± 0.7 | 46.9 ± 0.7 |
| CN=O.C[C@@H](S)[C@]1(N)CO1 | 14.5 ± 0.7 | 53.4 ± 0.7 |
| COC(=N)C(C)SN(C)O | -16.6 ± 0.7 | 60.5 ± 0.7 |

C=C(F)C(=O)C(=O)C(C)(O)F

| product | reaction energy (kcal/mol) | barrier (kcal/mol) |
|---|---|---|
| C=C(F)C(O)=C=O.CC(=O)F | 20.2 ± 0.8 | 43.9 ± 0.8 |
| C=C(F)[C@@]1(O)O[C@](C)(F)C1=O | 11.2 ± 0.8 | 47.1 ± 0.8 |
| C=C(O)C(=O)C(=O)C(=C)F.F | 15.1 ± 0.8 | 48.9 ± 0.8 |
| C=C(F)C(=O)C(=O)C(C)=O.F | 12.1 ± 0.8 | 49.1 ± 0.8 |
| C[C@@]1(F)O[C@@](C)(F)C(=O)C1=O | -10.9 ± 0.8 | 60.6 ± 0.8 |
| C#CC(=O)C(=O)C(C)(O)F.F | 27.5 ± 0.8 | 82.4 ± 0.8 |
| C.C=C(F)C(=O)C(=O)C(=O)F | 14.7 ± 0.8 | 92.8 ± 0.8 |

N#C[C@@H]1C[C@H]1O.N=C(CN)NO

| product | reaction energy (kcal/mol) | barrier (kcal/mol) |
|---|---|---|
| N=C(CN)N(O)C(=N)[C@@H]1C[C@H]1O | -8.7 ± 0.8 | 53.4 ± 0.8 |
| NC/C(=N\N[C][C@@H]1C[C@H]1O)NO | 51.8 ± 0.8 | 79.0 ± 0.8 |

O=CC1PCC1=O

| product | reaction energy (kcal/mol) | barrier (kcal/mol) |
|---|---|---|
| O=C=CP/C=C\O | 10.2 ± 0.5 | 39.4 ± 0.5 |
| O=C1C=COPC1 | -18.5 ± 0.5 | 41.4 ± 0.5 |
| O=C=CC(=O)CP | 1.2 ± 0.5 | 45.9 ± 0.5 |
| C=C=O.O=CC=P | 31.9 ± 0.5 | 46.3 ± 0.5 |
| C=O.O=C1C=PC1 | 27.4 ± 0.5 | 56.8 ± 0.5 |
| O=C[C@@H]1P2C[C@]12O | 18.2 ± 0.5 | 59.7 ± 0.5 |
| O=CC1PC=C1O | 9.6 ± 0.5 | 72.9 ± 0.6 |
| C=PC(C=O)C=O | 12.0 ± 0.5 | 77.9 ± 0.6 |

CN(C)/C=C/CCO

| product | reaction energy (kcal/mol) | barrier (kcal/mol) |
|---|---|---|
| C=CCN(C)C.C=O | 26.2 ± 0.6 | 53.6 ± 0.6 |
| CN(C)C1CCCO1 | -8.8 ± 0.6 | 54.7 ± 0.6 |
| C=C/C=C/N(C)C.O | 8.2 ± 0.6 | 73.0 ± 0.6 |
| CN(C)/C=C/CC=O.[H][H] | 25.4 ± 0.6 | 87.7 ± 0.6 |
| C/C=C/N(C)C.C=O | 20.3 ± 0.6 | 91.5 ± 0.6 |

C=CN(C)CCC(=O)O

| product | reaction energy (kcal/mol) | barrier (kcal/mol) |
|---|---|---|
| C/C=N/C.C=CC(=O)O | 14.8 ± 0.6 | 43.2 ± 0.6 |
| CN1CCOC(=O)CC1 | 0.2 ± 0.6 | 62.8 ± 0.6 |
| CN1CCC(=O)C1CO | 4.4 ± 0.6 | 70.2 ± 0.6 |
| C=CN(C)CC.O=C=O | -5.2 ± 0.6 | 75.7 ± 0.6 |
| C=CN(C)CC=C(O)O | 24.1 ± 0.6 | 78.4 ± 0.6 |
| COC1(O)CC=NCC1 | 7.7 ± 0.6 | 103.5 ± 0.7 |